Lowest calculated barriers found (gas phase, no zero-point energy; products apart; ±2 kJ/mol)

CC1=CC(Cl)=CCS1
- C=C/C(Cl)=C\C(C)=S: barrier 129 kJ/mol, energy change 81 kJ/mol
- CC1C=C(Cl)C=CS1: barrier 214 kJ/mol, energy change 5 kJ/mol
- CC1=[S+][CH-]C=C(Cl)C1: barrier 219 kJ/mol, energy change 116 kJ/mol
- CC1=CC#CCS1.Cl: barrier 370 kJ/mol, energy change 283 kJ/mol